Easiest reactions found, calculated (electronic energies, gas phase)

From NC#CC[C@@H]1[C@H]2CN1O2

| product | barrier (eV) | reaction energy (eV) |
|---|---|---|
| C=NC(C=O)CC#CN | 0.87 ± 0.10 | -3.19 ± 0.03 |
| NC#CC/C=N/CC=O | 0.94 ± 0.10 | -3.35 ± 0.03 |